Lowest calculated barriers found (electronic energies, gas phase; products apart; ±1.8 kJ/mol)

Reactions of C[SiH2]CC(=O)O

| product | barrier (kJ/mol) | reaction energy (kJ/mol) |
|---|---|---|
| C=C(O)O[SiH2]C | 151 | +18 |
| C=C=O.C[SiH2]O | 193 | +66 |
| C[SiH2]C=C(O)O | 285 | +98 |
| C[SiH2]C=C=O.O | 308 | +124 |
| C[SiH2]C.O=C=O | 316 | -19 |
| OC1(O)C[SiH2]C1 | 364 | +128 |